Calculated reactions and barriers (electronic energies, gas phase; products apart; closed-shell steps only)

N[CH:3](/C=[CH:4]/S)[S:2][CH3:1]>>N/[CH:3]=C/[CH2:4]S.[CH2:1]=[S:2]
broken C1-H5, S2-C3; formed C4-H5
energy change 103 ± 2 kJ/mol   barrier 168 ± 2 kJ/mol

N[CH:3](/C=[CH:4]/S)[S:2][CH3:1]>>N/[CH:3]=C\[CH2:4]S.[CH2:1]=[S:2]
broken C1-H5, S2-C3; formed C4-H5
energy change 99 ± 2 kJ/mol   barrier 174 ± 2 kJ/mol

C[S:1][CH:2](N)/C=[CH:3]/S>>C[S:1][CH:3](S)/C=[CH:2]\N
broken S1-C2; formed S1-C3
energy change -13 ± 2 kJ/mol   barrier 187 ± 9 kJ/mol

C[S:1][CH:2](N)/C=C/[SH:3]>>C[SH:1].N/[CH:2]=C\C=[S:3]
broken S1-C2, S3-H4; formed S1-H4
energy change 21 ± 2 kJ/mol   barrier 196 ± 2 kJ/mol

CSC(N)/[CH:1]=C/[SH:2]>>CSC(N)[CH2:1]C=[S:2]
broken S2-H3; formed C1-H3
energy change -2 ± 2 kJ/mol   barrier 248 ± 2 kJ/mol

---

CC(=O)C1=N[CH2:1][CH2:2][O:3]C1C>>CC(=O)/C(=N/[CH:1]=[CH2:2])C(C)[OH:3]
broken C1-H4, C2-O3; formed O3-H4
energy change 41 ± 3 kJ/mol   barrier 296 ± 3 kJ/mol

CC1OCCN=C1C([CH3:1])=[O:2]>>CC1OCCN=C1C(=[CH2:1])[OH:2]
broken C1-H3; formed O2-H3
energy change 28 ± 3 kJ/mol   barrier 298 ± 3 kJ/mol

CC(=O)C1=NCC[O:1][CH:2]1[CH3:3]>>CC(=O)/C(=N/CC[OH:1])[CH:2]=[CH2:3]
broken O1-C2, C3-H4; formed O1-H4
energy change 62 ± 3 kJ/mol   barrier 304 ± 3 kJ/mol

CC(C1=N[CH2:2]COC1C)=[O:1]>>C/C(=C1\N=[CH:2]COC1C)[OH:1]
broken C2-H3; formed O1-H3
energy change 40 ± 3 kJ/mol   barrier 379 ± 3 kJ/mol

CC(=O)C1=NC[CH2:1][O:2][CH:3]1C>>CC(=O)/C(=N/C[CH:1]=[O:2])[CH2:3]C
broken C1-H4, O2-C3; formed C3-H4
energy change 19 ± 3 kJ/mol   barrier 395 ± 9 kJ/mol

---

CN1SNC[CH2:1]C1=[S:2]>>CN1SNC[CH:1]=C1[SH:2]
broken C1-H3; formed S2-H3
energy change 63 ± 2 kJ/mol   barrier 239 ± 3 kJ/mol

C[N:1]1C(=S)CC[NH:3][S:2]1>>C[NH:1]C(=S)CC[N:3]=[S:2]
broken N1-S2, N3-H4; formed N1-H4
energy change 77 ± 9 kJ/mol   barrier 262 ± 2 kJ/mol

CN1S[NH:1][CH2:2][CH2:3]C1=[S:4]>>CN(S[N:1]=[CH2:2])C(=[CH2:3])[SH:4]
broken N1-H5, C2-C3; formed S4-H5
energy change 131 ± 2 kJ/mol   barrier 273 ± 3 kJ/mol

CN1S[NH:1][CH2:2][CH2:3]C1=S>>CN(S[N:1]=[CH2:2])C(=S)[CH3:3]
broken N1-H4, C2-C3; formed C3-H4
energy change 48 ± 2 kJ/mol   barrier 448 ± 2 kJ/mol

---

C(C(C(=[CH2:3])[SH:4])=[S:2])=[CH2:1]>>C1=C([SH:2])C(=[S:4])[CH2:3][CH2:1]1
broken S4-H5; formed C1-C3, S2-H5
energy change -108 ± 2 kJ/mol   barrier 113 ± 2 kJ/mol

C=CC(C(=[CH2:2])[SH:3])=[S:1]>>C=C/C(=C1\[CH2:2][S:3]1)[SH:1]
broken S3-H4; formed S1-H4, C2-S3
energy change 28 ± 2 kJ/mol   barrier 131 ± 9 kJ/mol

C=C[C:1](C(=[CH2:3])[SH:4])=[S:2]>>C=C[C:1]1([SH:2])C(=[S:4])[CH2:3]1
broken S4-H5; formed C1-C3, S2-H5
energy change 86 ± 2 kJ/mol   barrier 143 ± 2 kJ/mol

C=CC(=S)C(=[CH2:1])[SH:2]>>C=CC(=S)C([CH3:1])=[S:2]
broken S2-H3; formed C1-H3
energy change -12 ± 2 kJ/mol   barrier 238 ± 9 kJ/mol

---

C[O:3]/[C:1](=C/C(=O)CCC#N)[OH:2]>>C[OH:3].N#CCCC(=O)C=[C:1]=[O:2]
broken C1-O3, O2-H4; formed O3-H4
energy change 121 ± 3 kJ/mol   barrier 242 ± 3 kJ/mol

CO/C(O)=C/C([CH2:1]CC#N)=[O:2]>>CO/C(O)=C/C(=[CH:1]/CC#N)[OH:2]
broken C1-H3; formed O2-H3
energy change 97 ± 3 kJ/mol   barrier 327 ± 3 kJ/mol

---

CO[C@@H]1[C@@H:1]2C=C[C@H:2]12>>COC1[CH:1]=CC=[CH:2]1
broken C1-C2
energy change -182 ± 1 kJ/mol   barrier 104 ± 9 kJ/mol

CO[C@@H:2]1[C@H:1]2[C@@H:3]1C=[CH:4]2>>CO/[CH:2]=[C:1]1/[CH:3]=C[CH2:4]1
broken C1-H5, C2-C3; formed C4-H5
energy change -87 ± 1 kJ/mol   barrier 320 ± 1 kJ/mol

---

Cc1ccc(CC(/C=C(/C(F)F)[OH:2])=[O:1])cc1>>Cc1ccc(C/C(=C/C(C(F)F)=[O:2])[OH:1])cc1
broken O2-H3; formed O1-H3
energy change 1 ± 5 kJ/mol   barrier 17 ± 5 kJ/mol

---

NC/C(O)=C\C(=O)C[NH:1][C:2](=O)[CH3:3]>>NC/C(O)=C\C(=O)C[N:1]=[C:2]=O.[CH4:3]
broken N1-H4, C2-C3; formed C3-H4
energy change 68 ± 4 kJ/mol   barrier 375 ± 4 kJ/mol

---

CC(/C=[C:2](\O)OC(F)(F)F)=[O:1]>>CC1=C[C:2](O)(OC(F)(F)F)[O:1]1
formed O1-C2
energy change 139 ± 3 kJ/mol   barrier 215 ± 3 kJ/mol

---

CC1=C=[CH:1][O:2][CH2:3][C:4]1(C)O>>C/C(C#[CH:1])=[C:4](\C)O.[O:2]=[CH2:3]
broken C1-O2, C3-C4
energy change -2 ± 2 kJ/mol   barrier 139 ± 2 kJ/mol

C[C:1]1=C=C[O:2][CH2:3][C:4]1(C)O>>C[C:1]#CC=[O:2].C[C:4](O)=[CH2:3]
broken C1-C4, O2-C3
energy change -9 ± 2 kJ/mol   barrier 184 ± 2 kJ/mol

CC1([OH:3])COC=[C:2]=[C:1]1C>>C[C@@]12COC=[CH:2][C@:1]1(C)[O:3]2
broken O3-H4; formed C1-O3, C2-H4
energy change -130 ± 2 kJ/mol   barrier 316 ± 2 kJ/mol

CC1=C=CO[CH2:1][C:2]1(C)[OH:3]>>CC(=C=CO[CH3:1])[C:2](C)=[O:3]
broken C1-C2, O3-H4; formed C1-H4
energy change -86 ± 2 kJ/mol   barrier 342 ± 2 kJ/mol

CC1=C=COC[C:1]1([CH3:2])[OH:3]>>CC1=C=COC[C:1]1=[O:3].[CH4:2]
broken C1-C2, O3-H4; formed C2-H4
energy change 49 ± 2 kJ/mol   barrier 371 ± 2 kJ/mol

---

CC(/C=C(/S)[OH:2])=[O:1]>>C/C(=C/C(S)=[O:2])[OH:1]
broken O2-H3; formed O1-H3
energy change -24 ± 2 kJ/mol   barrier 5 ± 2 kJ/mol

CC(=O)/[CH:1]=C(\O)[SH:2]>>CC(=O)[CH2:1]C(O)=[S:2]
broken S2-H3; formed C1-H3
energy change 3 ± 2 kJ/mol   barrier 243 ± 2 kJ/mol

O=[C:2](/C=C(/S)[OH:3])[CH3:1]>>O=[C:2]=CC(S)=[O:3].[CH4:1]
broken C1-C2, O3-H4; formed C1-H4
energy change 78 ± 2 kJ/mol   barrier 259 ± 2 kJ/mol

CC(=[O:1])/[CH:2]=C(\O)S>>CC([OH:1])=[C:2]=C(O)S
broken C2-H3; formed O1-H3
energy change 172 ± 2 kJ/mol   barrier 319 ± 2 kJ/mol

---

COC(=O)CC(/C=C(/C(C)(C)C)[OH:2])=[O:1]>>COC(=O)C/C(=C/C(C(C)(C)C)=[O:2])[OH:1]
broken O2-H3; formed O1-H3
energy change 3 ± 2 kJ/mol   barrier 18 ± 2 kJ/mol